Addition, calculated barrier and reaction energy (gas phase, no zero-point energy; relative to the pair in contact; from a machine-learned potential)

barrier, reaction energy in eV
- C=[N+]([O-])[O-].CC(=C=O)Cc1ccccc1 → C=[N+]([O-])O/C([O-])=C(/C)Cc1ccccc1: 0.09 ± 0.05, -0.30 ± 0.05
- C=[N+]([O-])[O-].O=C/C=C\c1cccs1 → O=[N+]([O-])CC(/C=C/[O-])c1cccs1: 0.31 ± 0.04, -0.54 ± 0.04
- C=[N+]([O-])[O-].O=C/C=C\c1cccs1 → O=C/C=C\C1=CC(CN([O-])[O-])C=[S+]1: 1.08 ± 0.04, 0.99 ± 0.10
- C=[N+]([O-])[O-].O=C/C=C\c1cccs1 → O=C/C=C\C1(CN([O-])[O-])C=CC=[S+]1: 1.08 ± 0.04, 0.95 ± 0.04